Easiest reactions found, calculated (gas phase, no zero-point energy; machine-learned potential, ±0.5 kcal/mol)

{
 "reactant": "CB1CC=CC1",
 "reactions_kcal_mol": [
  {
   "product": "C=C/C=C\\BC",
   "barrier": 39,
   "reaction_energy": 21
  },
  {
   "product": "C=BC/C=C\\C",
   "barrier": 63,
   "reaction_energy": 41
  }
 ]
}